Calculated relative energies of isomers, kcal/mol (gas phase, no zero-point energy; best shapes found)

C[C@H]1[C@@H]2C=C[C@@]1(C)CC2 < C=CC1(C)C=CCCC1 < C[C@H]1[C@H]2C=CCC[C@@]12C < C=CCC/C=C(\C)C=C
0, 6 ± 1, 11 ± 1, 24 ± 1

---

CN(C)C(/C=C/CO)=N/O < CN(C)/C(CC1CO1)=N/O < C[N+](C)=C(CC1CO1)N[O-]
0, 11 ± 1, 25 ± 1

---

O=CN(O)C1N=N1 < O/N=C/OC1N=N1 < O=CN([O-])C1N=[NH+]1 < O/N=C/ON1C=N1
0, 11 ± 1, 38 ± 2, 58 ± 1

---

C=C(CC)CC(C)C(N)=O < CC[C@]1(C)C[C@@]1(C)C(N)=O < CC[C@]1(C)C[C@@]1(C)C(=N)O < C=C(CC)C/C(C)=C(/N)O < CC[C@H](C)C[C@@]1(C)OC1=N
0, 5 ± 1, 17 ± 1, 23 ± 1, 33 ± 1